Lowest calculated barriers found (electronic energies, gas phase; relative to separate molecules; products apart, ions in contact; machine-learned potential)

Reactions of CC1=C(S)[C@@H](O)CC[C@H]1[SiH3]
1. C[C@H]1C(=S)[C@@H](O)CC[C@H]1[SiH3]; reaction energy -1.6 ± 0.7 kcal/mol   Ea = 45.4 ± 0.7 kcal/mol
2. CC1=C(S)C(=O)CCC1[SiH3].[H][H]; reaction energy +15.9 ± 0.7 kcal/mol   Ea = 59.1 ± 0.8 kcal/mol  (loss of hydrogen)
3. CC1=C(S)C=CCC1[SiH3].O; reaction energy +11.2 ± 0.7 kcal/mol   Ea = 69.6 ± 0.7 kcal/mol  (loss of water)
4. C/C(=C\S)C([SiH3])CCC=O; reaction energy +13.8 ± 0.7 kcal/mol   Ea = 80.6 ± 0.7 kcal/mol
5. C=C1C(S)=CCCC1[SiH3].O; reaction energy +11.8 ± 0.7 kcal/mol   Ea = 83.2 ± 0.7 kcal/mol  (loss of water)
6. CCC([SiH3])/C(C)=C(/S)C=O; reaction energy +11.7 ± 0.7 kcal/mol   Ea = 91.4 ± 0.7 kcal/mol

* * *

Reactions of O=NCC(=O)Cl.SN1CCCN1
1. O=[NH+]CC(=O)Cl.[S-]N1CCCN1; reaction energy -5.7 ± 2.2 kcal/mol   Ea = 16.2 ± 2.2 kcal/mol  (hydrogen transfer between molecules)
2. O=NCC(O)(Cl)SN1CCCN1; reaction energy -10.7 ± 0.8 kcal/mol   Ea = 39.7 ± 0.8 kcal/mol  (addition)